Computed activation energies (gas phase, electronic energies; relative to separate molecules; ±0.8 kcal/mol)

From C=[N+](C)[O-].O=C(O)CC1=CC1
* CN1C[C@@]2(CC(=O)O)C[C@H]2O1, barrier 5.9 kcal/mol  ([3+2] cycloaddition)

From C=[N+](C)[O-].CC(=O)NC1=CC1
* CN1COC(C)(NC2=CC2)O1, barrier 17.6 kcal/mol  ([3+2] cycloaddition)
* CC(=O)N(CN(C)O)C1=CC1, barrier 22.8 kcal/mol  (addition)